Isomers by computed energy, kcal/mol (gas phase, electronic energies; best shapes found; ±0.5 kcal/mol)

C[C@@H](S)[C@@H](Cl)CN  0.0
C[C@@H](S)[C@H](N)CCl  0.6
CC(S)[C-](Cl)C[NH3+]  62.2